Calculated relative energies of isomers, kcal/mol (electronic energies, gas phase; best shapes found; from a machine-learned potential, ±0.8 kcal/mol)

isomer,energy
C=C1CN=C1C(C)N,0
C#C/C(=N\C)C(C)N,9
C=C=C(N=C)C(C)N,12

isomer,energy
ON[CH-]c1ccc(C(F)(F)F)cc1,0
[O-]NCc1ccc(C(F)(F)F)cc1,7
O[N-]Cc1ccc(C(F)(F)F)cc1,16
[O-][NH2+][CH-]c1ccc(C(F)(F)F)cc1,18
FC(F)(F)[C-]1C=CC2(C=C1)CNO2,18
ONCc1c[c-]c(C(F)(F)F)cc1,22

isomer,energy
CCOCC/C=N/C,0
C=NCCCOCC,3
CCOCC1CN1C,17
CCOCC1[CH-][NH+]1C,65

isomer,energy
C[C@H]1COC[C@](O)(S)N1O[SiH3],0
CC(COCC(=O)S)NO[SiH3],5
CC1COCC(O)([S-])[NH+]1O[SiH3],21